Lowest calculated barriers found (gas phase, no zero-point energy; reactants and products apart; closed-shell steps only; from a machine-learned potential)

reaction, barrier, reaction energy (kcal/mol)
NO[C@@H]1C[C@]1(F)C=O>>NC(F)(C=O)CC=O,37 ± 2,-61 ± 1
NO[C@@H]1C[C@]1(F)C=O>>O[C@@H]1NO[C@@H]2C[C@]12F,38 ± 1,-2 ± 1
NO[C@@H]1C[C@]1(F)C=O>>NOCCC(F)=C=O,48 ± 1,6 ± 1
NO[C@@H]1C[C@]1(F)C=O>>NO/C=C\C(F)=C/O,57 ± 1,-4 ± 1
C[C@@H]1N(C)[C@@]1(F)ON>>C[CH-]/[N+](C)=C(/F)ON,52 ± 1,30 ± 1
C[C@@H]1N(C)[C@@]1(F)ON>>C/N=C(/ON)C(C)F,65 ± 2,-17 ± 1
CCCN=C=CN>>C=CC.N#CCN,37 ± 1,-9 ± 1
CCCN=C=CN>>CCC/N=C/C=N,51 ± 1,-17 ± 1
NSC1(N)CC1=C=S>>NSCC(N)=C=C=S,46 ± 2,-20 ± 1
NSC1(N)CC1=C=S>>N=C(CC=C=S)SN,51 ± 1,-24 ± 1
C=NC1=C(C)N(O)C1>>C=NC(=C)/C(C)=N/O,21 ± 1,-19 ± 1
C=NC1=C(C)N(O)C1>>C=NC1(O)CN=C1C,43 ± 1,-37 ± 1
C=NC1=C(C)N(O)C1>>C=NC1=CN=C1C.O,47 ± 2,10 ± 1
C=NC1=C(C)N(O)C1>>CC12CN=C1CN2O,60 ± 1,34 ± 1
C=NC1=C(C)N(O)C1>>C=[N+]=C1CN([O-])C1C,69 ± 2,33 ± 2
ClC1=C2CC12Br.O=CC1SC1=O>>O=C=C(C=O)SC1CC(Br)=C1Cl,17 ± 1,-77 ± 1
ClC1=C2CC12Br.O=CC1SC1=O>>O=C[C@@H]1C(=S)OC2=C(Cl)[C@]1(Br)C2,17 ± 1,-34 ± 1
ClC1=C2CC12Br.O=CC1SC1=O>>O=C1S[C@@H]1[C@@H](O)[C@@]1(Cl)C2=C[C@]21Br,23 ± 1,-17 ± 1
O=NC1=NC1CF>>[O-]N=C=[N+]=CCF,29 ± 2,-26 ± 2
O=NC1=NC1CF>>ON=C=N/C=C/F,34 ± 2,-31 ± 2
O=NC1=NC1CF>>O=NC1=NCC1F,61 ± 2,-18 ± 2
O=NC1=NC1CF>>C=C1N=C1N=O.F,77 ± 2,19 ± 2
BrC1(Br)NS1.COC(=O)OP1OO1>>COC(=O)OP=O.O=S1NC1(Br)Br,2 ± 1,-57 ± 1
CC1=C(S)C(Br)N(C)CO1>>Br.C=C1OCN(C)C=C1S,29 ± 1,25 ± 1
CC1=C(S)C(Br)N(C)CO1>>C=NC.CC(=O)/C(S)=C\Br,47 ± 1,33 ± 1
CC1=C(S)C(Br)N(C)CO1>>C=N[C@@H](Br)[C@@](C)(S)C(C)=O,85 ± 1,7 ± 1
CC1=C(C=N)SC1>>C=C(C)C(=S)C=N,28 ± 1,-1 ± 1
CCN=C=NC#CN=O>>[C-]#[N+]/C([C]N=O)=N/CC,35 ± 1,-24 ± 1
CCN=C=NC#CN=O>>CCN=C=O.N#CC#N,39 ± 1,-97 ± 1
CCN=C=NC#CN=O>>C/C=N\C1=NC/1=C\N=O,50 ± 1,-4 ± 1
CCN=C=NC#CN=O>>CCN=C=NC(=O)C#N,53 ± 1,-98 ± 1
CCNC1=NC(CC)CC1>>CC.CCNC1=CCC=N1,81 ± 1,27 ± 1
CCNC1=NC(CC)CC1>>CC/C=N\C1(NCC)CC1,82 ± 2,42 ± 1
CCNC1=NC(CC)CC1>>C.C=NC1=NC(CC)CC1,88 ± 2,25 ± 1
CCNC1=NC(CC)CC1>>CCNC1=CCC(CC)N1,91 ± 1,13 ± 1
CCNC1=NC(CC)CC1>>CCN=C=NC(CC)CC,94 ± 1,20 ± 1
CCNC1=NC(CC)CC1>>C=CC(/N=C/CC)NCC,99 ± 1,35 ± 1
CCNC1=NC(CC)CC1>>C=C(/N=C(\C)CC)NCC,99 ± 1,22 ± 1
CCNC1=NC(CC)CC1>>C/C=C(\N=C\CC)NCC,102 ± 1,26 ± 1